[2+2] cycloaddition, calculated reaction energy and barrier (gas phase, no zero-point energy; relative to separate molecules; closed-shell steps only; machine-learned potential)

(reaction energy, barrier; eV)
C#N.CC(=N)[Si](C)(C)C → CC1([Si](C)(C)C)N=CN1: 0.01 ± 0.03, 1.99 ± 0.09
C=P.CC=N → CC1CPN1: -1.21 ± 0.02, 1.54 ± 0.02
C=P(C)(C)C.COCCC=N → COCCC1NCP1(C)(C)C: 0.07 ± 0.03, 2.39 ± 0.03
C#CCC=N.C#N → N=CCC1=CC=N1: 0.84 ± 0.02, 3.12 ± 0.02
C=P(C)(C)C.CC(=N)[SiH3] → CC1([SiH3])NCP1(C)(C)C: 0.01 ± 0.03, 1.75 ± 0.03
C=P(C)(C)C.CC(=N)C(F)F → CC1(C(F)F)CP(C)(C)(C)N1: -0.99 ± 0.03, 0.47 ± 0.03
C=CO.N=CCCF → O[C@@H]1CN[C@H]1CCF: -0.40 ± 0.02, 3.20 ± 0.02
C=P(C)(C)C.CC(=N)c1cccs1 → CC1(c2cccs2)NCP1(C)(C)C: 0.13 ± 0.04, 1.64 ± 0.04
C=COC.CC(=N)[SiH3] → CO[C@@H]1C[C@@](C)([SiH3])N1: -0.58 ± 0.02, 2.59 ± 0.02
C=P.CC(=N)[Si](C)(C)C → CC1([Si](C)(C)C)CPN1: -1.12 ± 0.03, 1.14 ± 0.03